Calculated barriers (gas phase, no zero-point energy; relative to separate molecules; closed-shell steps only; from a machine-learned potential)

CC1CCC=C1N(C)C
  C=C[C@]1(N(C)C)C[C@@H]1C   activation energy 303 ± 9 kJ/mol
  C.CN(C)C1=CCC=C1   activation energy 337 ± 3 kJ/mol
  CN(C)[C@H]1[C@@H]2CC[C@@]21C   activation energy 360 ± 9 kJ/mol
  C=CC(=C(C)C)N(C)C   activation energy 392 ± 9 kJ/mol
  CCCCC#CN(C)C   activation energy 464 ± 3 kJ/mol
C=N[Si@]1(C)C[C@@]1(C)O
  C=C(C)O.C=[N+]=[Si-]C   activation energy 103 ± 2 kJ/mol
  C=N[Si](C)(C)C(C)=O   activation energy 163 ± 9 kJ/mol
  C=C(O)C/[Si](C)=N\C   activation energy 170 ± 2 kJ/mol
  C=N[Si](C)(O)C(=C)C   activation energy 238 ± 3 kJ/mol
  C=N[Si]1(C)C=C1C.O   activation energy 269 ± 2 kJ/mol
C[C@]12O[C@H]1[C@H]2P.N[C]C1=CP1
  C[C@]12O[C@H]1[C@H]2P[C@@H](N)C1=CP1   activation energy 32 ± 3 kJ/mol
  C[C@]12O[C@](N)(C3=CP3)[C@H]1[C@H]2P   activation energy 89 ± 3 kJ/mol
  C[C@]12O[C@H]1[C@@](N)(C1=CP1)[C@H]2P   activation energy 112 ± 3 kJ/mol
COc1ccc(C2=NOCC2)cc1
  C/C=C(\N=O)c1ccc(OC)cc1   activation energy 334 ± 4 kJ/mol
  C=CC(N=O)c1ccc(OC)cc1   activation energy 359 ± 4 kJ/mol
CC(C)CC(C)(S)/C=C(/O)F
  CC(C)CC(C)(S)C=C=O.F   activation energy 201 ± 3 kJ/mol
  C=C(O)F.CC(=S)CC(C)C   activation energy 240 ± 9 kJ/mol
  C/C(S)=C/C(O)F.C=C(C)C   activation energy 250 ± 3 kJ/mol
  CC(=S)/C=C(/O)F.CC(C)C   activation energy 322 ± 3 kJ/mol
C=CC1=NOCC1
  C1=C2CCON2C1   activation energy 218 ± 2 kJ/mol
  C=CC1=CC[OH+][N-]1   activation energy 309 ± 2 kJ/mol
  C=C/C(=C/C)N=O   activation energy 331 ± 2 kJ/mol
  C=CC(C=C)N=O   activation energy 356 ± 2 kJ/mol
C#CCP.CC(=O)C(=O)P
  CC(=O)C(O)(P)C=C=CP   activation energy 106 ± 3 kJ/mol
  CC(=O)C(=P)O/C=C/CP   activation energy 143 ± 3 kJ/mol
  C#CCPC(C)(O)C(=O)P   activation energy 165 ± 3 kJ/mol
  CC(OC=C=CP)C(=O)P   activation energy 172 ± 3 kJ/mol
  C=C=CC(P)(OP)C(C)=O   activation energy 175 ± 3 kJ/mol
  C=C(CP)PC(=O)C(C)=O   activation energy 205 ± 9 kJ/mol
  CC(=O)C(=O)P/C=C/CP   activation energy 209 ± 3 kJ/mol
  CC(=O)C(=O)[C@H]1P[C@H]1CP   activation energy 230 ± 9 kJ/mol
C[C@]1(N=O)C(=N)[C@H]1NN
  C/C(=[NH+]\[O-])C(=N)/C=N/N   activation energy 18 ± 3 kJ/mol
  CC1(N=O)C=C1N.N=N   activation energy 237 ± 3 kJ/mol
C=C1OCC2CNN=C12
  C=[NH+][N-]C1=CCOC1=C   activation energy 243 ± 3 kJ/mol
  C=C1OCC2=C1[N-][NH2+]C2   activation energy 245 ± 3 kJ/mol
  C=C1OCC2CN=[NH+][C-]12   activation energy 275 ± 3 kJ/mol
  C=C1COC(=C)C1N=N   activation energy 311 ± 3 kJ/mol
  CC1=C2N=NCC2CO1   activation energy 353 ± 3 kJ/mol
  C#CC1=NNCC1CO   activation energy 360 ± 3 kJ/mol
  C=C=C1NNCC1C=O   activation energy 394 ± 9 kJ/mol
  C=C=C1N=NCC1CO   activation energy 399 ± 3 kJ/mol
CCC(C)OC(=O)C#N
  C=CCC.N#CC(=O)O   activation energy 241 ± 3 kJ/mol
  CCC(C)=O.N=C=C=O   activation energy 305 ± 3 kJ/mol
  C[C@H]1CC[C@@](O)(C#N)O1   activation energy 363 ± 3 kJ/mol
C[C@]1(Br)CO[C@]1(C)S
  CC(=S)C(C)(Br)CO   activation energy 142 ± 2 kJ/mol
  CC(=S)OCC(C)Br   activation energy 280 ± 2 kJ/mol
  C.CC1(Br)COC1=S   activation energy 361 ± 9 kJ/mol
OC1=CCSS1
  OC(=S)/C=C\S   activation energy 215 ± 9 kJ/mol
  O=C1CCSS1   activation energy 225 ± 2 kJ/mol
  OC(=S)CC=S   activation energy 232 ± 9 kJ/mol
  O=C=CCSS   activation energy 237 ± 2 kJ/mol